[R]C(C=C)OC=C (loss of ketene): computed barriers for 23 substituents R (electronic energies, gas phase; products apart; lowest routes found; from a machine-learned potential, ±0.5 kcal/mol)

R = methylthio: C=COC(C=C)SC → C/C=C/SC.C=C=O

R,barrier relative to R = H / kcal/mol,reaction energy / kcal/mol
propynyl,-6.6,-3.4
chloro,0.8,3.8
H,0.0,3.2
fluoromethyl,-2.7,1.6
4-aminophenyl,-5.7,0.8
oxiranyl,-4.4,0.6
carboxy,-2.8,-2.8
fluoro,3.6,8.9
silyl,-4.5,-1.7
amino,-10.2,4.5
methoxy,-6.0,4.1
dihydroxyboryl,-1.0,1.6
trifluoromethoxy,0.0,5.4
tert-butyl,-2.9,3.9
4-chlorophenyl,-4.5,0.5
chloromethyl,-0.9,1.8
methyl,-3.0,3.9
2-hydroxyethyl,-1.0,3.8
hydroxymethyl,0.9,5.2
cyclopropyl,-3.0,1.8
dimethylphosphino,-5.6,0.6
methylthio,-4.7,2.1
ethyl,-2.6,4.2
(R = H: 51.2 kcal/mol)